Calculated reactions, lowest barriers found (gas phase, no zero-point energy; products apart)

Start: C=C=NC(S)(CS)COC
1. CC#N.COCC(=S)CS; ΔE -10.8 ± 0.7 kcal/mol, activation energy 25.9 ± 0.7 kcal/mol
2. CC#N.COC/C(S)=C\S; ΔE -7.8 ± 0.7 kcal/mol, activation energy 38.4 ± 0.8 kcal/mol
3. C=C/N=C(\S)COC.C=S; ΔE 15.1 ± 0.7 kcal/mol, activation energy 47.4 ± 0.7 kcal/mol
4. C=C1NC(S)(COC)CS1; ΔE -25.1 ± 0.7 kcal/mol, activation energy 48.1 ± 0.8 kcal/mol
5. COCC1(S)CSCC=N1; ΔE -22.0 ± 0.7 kcal/mol, activation energy 50.0 ± 2.1 kcal/mol